Calculated reactions (electronic energies, gas phase; closed-shell steps only; machine-learned potential)

Reactions of BOC(C)(CF)SP

| product | barrier (eV) |
|---|---|
| BOC(=C)CF.PS | 2.27 ± 0.02 |
| BOP.CC(=S)CF | 2.29 ± 0.03 |
| CC(C)(OBF)SP | 2.50 ± 0.03 |
| BO.C/C(=C/F)SP | 2.77 ± 0.02 |
| BOCC(C)(F)SP | 2.91 ± 0.02 |

Reactions of CCCC#CCCl

| product | barrier (eV) |
|---|---|
| C=C=C(Cl)CCC | 2.54 ± 0.02 |
| C=C=C=CCC.Cl | 2.57 ± 0.02 |
| C=C.C=C=CCCl | 2.58 ± 0.02 |
| C#CCCl.C=CC | 4.82 ± 0.02 |

Reactions of C=C(O)/C(C)=C\S

| product | barrier (eV) |
|---|---|
| C/C(O)=C(/C)C=S | 0.80 ± 0.02 |
| CC1=C(O)CC1S | 2.00 ± 0.02 |
| CC(=O)/C(C)=C\S | 2.34 ± 0.02 |

Reactions of CC1(NN)CCON1

| product | barrier (eV) |
|---|---|
| CC(N)(CC=O)NN | 2.60 ± 0.09 |
| C/C(CCON)=N\N | 2.71 ± 0.03 |
| C=C(CCON)NN | 2.87 ± 0.03 |
| C=CC(C)(NN)NO | 3.81 ± 0.02 |